Lowest calculated barriers found (gas phase, no zero-point energy; reactants and products apart; closed-shell steps only; from a machine-learned potential)

reactant: CC/C=C(\NCC)OC
product: CCC/C(=N/CC)OC
barrier: 57.2 ± 0.6 kcal/mol
reaction energy: -8.0 ± 0.6 kcal/mol

reactant: CC/C=C(\NCC)OC
product: CCC#CNCC.CO
barrier: 79.2 ± 0.6 kcal/mol
reaction energy: 37.1 ± 0.6 kcal/mol

reactant: CC/C=C(\NCC)OC
product: CCNC(OC)C1CC1
barrier: 90.6 ± 2.1 kcal/mol
reaction energy: 11.6 ± 0.6 kcal/mol

reactant: C1=CCC1.C=[O+][O-]
product: C1C[C@H]2OOC[C@@H]12
barrier: -1.9 ± 0.3 kcal/mol
reaction energy: -73.8 ± 0.3 kcal/mol

reactant: C1=CCC1.C=[O+][O-]
product: C1C[C@@H]2O[C@H]12.C=O
barrier: 10.8 ± 0.4 kcal/mol
reaction energy: -81.1 ± 0.3 kcal/mol

reactant: C1=CCC1.C=[O+][O-]
product: C=O.OC1C=CC1
barrier: 21.9 ± 0.3 kcal/mol
reaction energy: -91.5 ± 0.3 kcal/mol

reactant: C=CC(ONCO)C(=C)C
product: C=CC=C(C)C.O=NCO
barrier: 40.6 ± 0.8 kcal/mol
reaction energy: 14.7 ± 0.7 kcal/mol

reactant: C=CC(ONCO)C(=C)C
product: C=CC(ON=C)C(=C)C.O
barrier: 59.3 ± 0.7 kcal/mol
reaction energy: 6.1 ± 0.7 kcal/mol

reactant: C=CC(ONCO)C(=C)C
product: C=CC(O)C(=C)C.N=CO
barrier: 63.4 ± 0.7 kcal/mol
reaction energy: -30.1 ± 0.7 kcal/mol

reactant: C=CC(ONCO)C(=C)C
product: C=C1CCCC1ONCO
barrier: 67.7 ± 2.1 kcal/mol
reaction energy: -16.7 ± 0.7 kcal/mol

reactant: C=CC(ONCO)C(=C)C
product: C#CC.C/C=C\ONCO
barrier: 76.3 ± 0.7 kcal/mol
reaction energy: 36.1 ± 0.7 kcal/mol